Computed reactions, easiest found (gas phase, no zero-point energy; reactants and products apart; closed-shell steps only; from a machine-learned potential)

O=C(F)C1([SiH3])C=CCCC1
1. O=C(F)C1=CC=CCC1.[SiH4]; energy change +23.4 ± 0.7 kcal/mol   barrier 56.5 ± 0.7 kcal/mol
2. O=CF.[SiH3]C1=CC=CCC1; energy change +26.2 ± 0.7 kcal/mol   barrier 62.7 ± 0.7 kcal/mol
3. C=CC/C=C\C([SiH3])=C(/O)F; energy change +39.3 ± 0.7 kcal/mol   barrier 70.8 ± 0.7 kcal/mol
4. O=CF.[SiH2]=C1C=CCCC1; energy change +43.7 ± 0.7 kcal/mol   barrier 78.5 ± 0.7 kcal/mol
5. C=CCC/C=C(\[SiH3])C(=O)F; energy change +19.9 ± 0.7 kcal/mol   barrier 87.5 ± 0.7 kcal/mol
6. O=CF.[SiH3]C1=CCCC=C1; energy change +26.9 ± 0.7 kcal/mol   barrier 93.0 ± 0.8 kcal/mol

CP(C)C.Cl[SiH2]C1CO1
1. CP(C)Cl.C[SiH2]C1CO1; energy change +10.6 ± 0.6 kcal/mol   barrier 51.0 ± 0.7 kcal/mol
2. C=P(C)(C)[Si@H](Cl)[C@@H]1CO1.[H][H]; energy change +38.0 ± 0.6 kcal/mol   barrier 56.3 ± 0.6 kcal/mol
3. CP(C)C[SiH2]C1CO1.Cl; energy change +22.7 ± 0.6 kcal/mol   barrier 61.0 ± 0.6 kcal/mol
4. C1CO1.CP(C)C[SiH2]Cl; energy change -2.7 ± 0.6 kcal/mol   barrier 80.0 ± 0.7 kcal/mol

C=CSC([SiH3])CC(C)C
1. CC(C)/C=C/[SiH3].CC=S; energy change +18.2 ± 0.6 kcal/mol   barrier 43.0 ± 0.6 kcal/mol
2. CC(C)CC=[SiH2].CC=S; energy change +38.8 ± 0.6 kcal/mol   barrier 52.8 ± 0.6 kcal/mol
3. [CH-]=C[SH+]C([SiH3])CC(C)C; energy change +83.2 ± 0.6 kcal/mol   barrier 84.2 ± 0.6 kcal/mol

C=CC(=C)OC.O[SiH2]Cl
1. C=CC(C)(OC)O[SiH2]Cl; energy change -13.1 ± 0.6 kcal/mol   barrier 30.5 ± 0.6 kcal/mol
2. C/C=C(\C[SiH](O)Cl)OC; energy change -35.4 ± 0.6 kcal/mol   barrier 30.6 ± 0.6 kcal/mol
3. CO/C(C)=C/CO[SiH2]Cl; energy change -11.2 ± 0.6 kcal/mol   barrier 31.5 ± 0.6 kcal/mol
4. C=C[C@H](C[Si@@H](O)Cl)OC; energy change -27.8 ± 0.6 kcal/mol   barrier 39.9 ± 0.6 kcal/mol
5. C/C=C(/C[SiH](O)Cl)OC; energy change -32.2 ± 0.6 kcal/mol   barrier 45.7 ± 0.6 kcal/mol
6. C=C(CCO[SiH2]Cl)OC; energy change -12.4 ± 0.6 kcal/mol   barrier 53.8 ± 0.6 kcal/mol
7. C/C=C(/CO[SiH2]Cl)OC; energy change -7.7 ± 0.6 kcal/mol   barrier 58.1 ± 0.6 kcal/mol
8. C.C=CC(=C)O[SiH](O)Cl; energy change -48.8 ± 0.6 kcal/mol   barrier 64.3 ± 0.6 kcal/mol

C=COC.C=C[SiH2]Cl
1. C=C[SiH](Cl)CCOC; energy change -30.6 ± 0.6 kcal/mol   barrier 38.9 ± 0.6 kcal/mol
2. COC(C)C/C=[SiH]/Cl; energy change -1.8 ± 0.6 kcal/mol   barrier 44.1 ± 0.6 kcal/mol
3. CO[C@H](C)[C@@H]1C[Si@H]1Cl; energy change -13.3 ± 0.6 kcal/mol   barrier 58.5 ± 0.6 kcal/mol
4. C=C[Si@H](Cl)[C@H](C)OC; energy change -26.3 ± 0.6 kcal/mol   barrier 58.7 ± 0.6 kcal/mol
5. CC(CCC=O)[SiH2]Cl; energy change -41.2 ± 0.6 kcal/mol   barrier 63.4 ± 2.1 kcal/mol

C#CNCC([SiH3])Cl
1. C=C([SiH3])Cl.C=C=N; energy change +3.4 ± 0.5 kcal/mol   barrier 45.0 ± 0.5 kcal/mol
2. C#CNCC[SiH2]Cl; energy change -38.6 ± 0.5 kcal/mol   barrier 54.8 ± 0.5 kcal/mol
3. C#CN/C=C/[SiH3].Cl; energy change +10.6 ± 0.5 kcal/mol   barrier 60.1 ± 0.5 kcal/mol
4. C=C=NCC([SiH3])Cl; energy change -14.0 ± 0.5 kcal/mol   barrier 73.8 ± 0.5 kcal/mol
5. C#CN=C.[SiH3]CCl; energy change +23.5 ± 0.5 kcal/mol   barrier 100.5 ± 0.5 kcal/mol

NN1C[C@H](CO)[C@H]2CS[C@H]21
1. NN1C[C@H](CO)[C@@H](C=S)C1; energy change +7.1 ± 0.7 kcal/mol   barrier 53.3 ± 0.7 kcal/mol
2. C=C1CN(N)[C@@H]2SC[C@H]12.O; energy change +11.6 ± 0.7 kcal/mol   barrier 80.8 ± 0.7 kcal/mol
3. C[C@H]1C(=S)N(N)C[C@@H]1CO; energy change -21.6 ± 0.7 kcal/mol   barrier 102.3 ± 2.1 kcal/mol

Br.Cl[SiH2]C1CCC1
1. Cl[SiH](Br)C1CCC1.[H][H]; energy change -20.5 ± 0.5 kcal/mol   barrier 34.7 ± 0.5 kcal/mol
2. Br[SiH2]C1CCC1.Cl; energy change +0.2 ± 0.5 kcal/mol   barrier 35.2 ± 0.5 kcal/mol
3. CC(CCBr)[SiH2]Cl; energy change -25.4 ± 0.5 kcal/mol   barrier 58.9 ± 0.5 kcal/mol